Calculated reactions, lowest barriers found (gas phase, no zero-point energy; products apart; closed-shell steps only)

CCC=C=C(C)CP

| product | barrier (kcal/mol) | reaction energy (kcal/mol) |
|---|---|---|
| CC/C=C/C1(C)CP1 | 35 ± 1 | -16 ± 1 |
| C=P.CC#CCCC | 44 ± 1 | 25 ± 1 |
| C=C(C)/C(P)=C/CC | 50 ± 1 | -12 ± 1 |
| C#CC(C)CP.C=C | 61 ± 1 | 31 ± 1 |
| CCC1C=C(C)CP1 | 80 ± 1 | -34 ± 1 |

---

CC/C(O)=C(\O)NC

| product | barrier (kcal/mol) | reaction energy (kcal/mol) |
|---|---|---|
| CC/C(O)=C(\[O-])[NH2+]C | 37 ± 1 | 17 ± 1 |
| CCC(O)C(=O)NC | 42 ± 1 | -28 ± 1 |
| C.C=C(O)C(=O)NC | 60 ± 1 | -13 ± 1 |
| CCC(O)=C=NC.O | 69 ± 1 | 26 ± 1 |

---

CC[C@H]1C[C@H](Cl)C(Cl)=N1

| product | barrier (kcal/mol) | reaction energy (kcal/mol) |
|---|---|---|
| CCC1=NC(Cl)=CC1.Cl | 51 ± 1 | 14 ± 1 |
| CCC1C=CC(Cl)=N1.Cl | 58 ± 1 | 13 ± 1 |
| C=C.Cl[C@H]1CC=N[C@H]1Cl | 64 ± 1 | 33 ± 1 |
| CC.ClC1=C(Cl)N=CC1 | 85 ± 1 | 26 ± 1 |
| CC[C@H]1C[C@]2(Cl)[C@H](Cl)N12 | 86 ± 2 | 39 ± 1 |

---

CCSC(=O)COC(N)O

| product | barrier (kcal/mol) | reaction energy (kcal/mol) |
|---|---|---|
| CCSC(=O)CO.NC=O | 36 ± 1 | -2 ± 1 |
| CCSC(=O)COC=O.N | 41 ± 1 | -1 ± 1 |
| CCS[C@]1(O)CO[C@@H](N)O1 | 42 ± 1 | 5 ± 1 |
| CCS.NC1OCC(=O)O1 | 47 ± 1 | 5 ± 1 |
| CCSC(=O)CO.N=CO | 55 ± 1 | 9 ± 1 |
| CCSC(=O)COC=N.O | 56 ± 1 | 11 ± 1 |

---

CN1CCCC(N)C1

| product | barrier (kcal/mol) | reaction energy (kcal/mol) |
|---|---|---|
| CN(C)CCCC=N | 108 ± 1 | 19 ± 1 |